Calculated reaction energies (electronic energies, gas phase; reactants and products apart; closed-shell steps only; ±0.5 kcal/mol)

**CN/N=C/CN**
1. CN.N#CCN; ΔE -14 kcal/mol
2. CN/N=[C-]/C[NH3+]; ΔE 65 kcal/mol
3. CNN/C=C/N; ΔE 10 kcal/mol
4. C/N=N/CCN; ΔE 0 kcal/mol
5. C=C/N=N/C.N; ΔE 12 kcal/mol
**C=C(S)C(C)=N.CC1=CC1[SiH3]**
1. CC(=N)C(=S)C[C@]1(C)C[C@H]1[SiH3]; ΔE -51 kcal/mol
2. CC1=C(C/C(S)=C(/C)N)C1[SiH3]; ΔE -25 kcal/mol
**O=C1C(Cl)=CC12CC2**
1. O=C=C(Cl)C=C1CC1; ΔE 14 kcal/mol
2. ClC1=C2OCCC2=C1; ΔE 52 kcal/mol
3. O=C1/C(=C\Cl)C12CC2; ΔE 32 kcal/mol